Calculated relative energies of isomers, kcal/mol (gas phase, electronic energies; best shapes found; ±0.7 kcal/mol)

CC[C@H](Br)C[C@H](C)Cl  0.0
CCC(Br)CCCCl  2.4
CCC(CBr)CCCl  6.2

CC1=C(CBr)C[C@@H](C)[C@]1(C)F  0.0
C=C(C)/C(CBr)=C(/C)C(C)F  23.4
C/C(F)=C(/C)[C@]1(CBr)C[C@H]1C  27.9

CS(=O)(=O)OC1CCCO1  0.0
C=CCC(O)OS(C)(=O)=O  8.9
C=S(=O)(O)OC1CCCO1  46.5

CC(=O)OC(Br)CCC#N  0.0
C[C@]1(O)O[C@H](Br)C[C@@H]1C#N  6.6
CC(=O)[C@H](C#N)C[C@@H](O)Br  10.4
CC(=O)OC(Br)CC=C=N  26.0
C=C(O)OC(Br)CCC#N  26.0
C[C@]1(O)N=C=CC[C@H](Br)O1  49.9
C[C@]1(O)N=C=CC[C@@H](Br)O1  51.0

C=C(Cl)[Si](C)(CC)NC  0.0
CC[Si@]1(C)N(C)[C@]1(C)Cl  21.0
CC/[Si](C)=[N+](/C)[C-](C)Cl  49.4

C[C@H]1CC=C(C=O)C[C@H]1C(F)F  0.0
O=CC1CCCC=C(C(F)F)C1  10.1
C=C[C@H](C=O)C[C@H](C=C)C(F)F  31.3
C=C/C(=C\O)CC(C=C)C(F)F  35.3